[3,3] sigmatropic shift, calculated (electronic energies, gas phase; closed-shell steps only; from a machine-learned potential)

barrier in kcal/mol
C=COC(N)C(=C=O)CC>>CC/C(=C/N)C(=O)CC=O  22.2 ± 0.7
C=COC1(C)OCC1=C>>CC1=C(CCC=O)CO1  34.0 ± 0.4
C=C=CO[C@H](C(=C)C)[C@@H](C)F>>C=C(C=O)C/C(C)=C\C(C)F  34.9 ± 0.8
C=C=C(SC(=O)NC)C(O)Br>>CNC(=S)OCC#CC(O)Br  40.4 ± 0.8
C=CC(C/C(C)=C\N)OC>>C=C(C)C(N)C/C=C/OC  48.2 ± 0.8
C=C=C1SCN=C1N>>C=NC1(N)C(=C)C1=S  60.1 ± 0.6